Computed reactions, easiest found (gas phase, no zero-point energy; products apart; from a machine-learned potential)

**CS(=O)C(C=O)/C=C/C(N)=O**

| product | barrier (kcal/mol) | reaction energy (kcal/mol) | kind |
|---|---|---|---|
| C=S=O.NC(=O)C/C=C/C=O | 34.4 ± 0.8 | +13.0 ± 0.8 |  |
| CS(=O)C(=C\O)/C=C/C(N)=O | 40.2 ± 0.8 | -5.6 ± 0.8 | [1,3] hydrogen shift |
| CS(=O)C(C=O)/C=C/C(=N)O | 48.1 ± 0.8 | +13.6 ± 0.8 | [1,3] hydrogen shift |
| C#CC(N)=O.C[S+](O)/C=C/[O-] | 79.9 ± 0.8 | +58.0 ± 0.8 |  |
| C=CC(C=O)S(C)=O.N=C=O | 83.2 ± 0.8 | +18.5 ± 0.8 | loss of isocyanic acid |

**C=CCC(C=O)/C=C\C(=O)O**

| product | barrier (kcal/mol) | reaction energy (kcal/mol) | kind |
|---|---|---|---|
| O=C[C@H]1C[C@H]2C[C@@H]1C=C(O)O2 | 40.8 ± 0.4 | -4.5 ± 0.5 |  |

**NC(C=O)/C=C\C=O**

| product | barrier (kcal/mol) | reaction energy (kcal/mol) | kind |
|---|---|---|---|
| N/C(C=O)=C/C=C\O | 23.8 ± 0.6 | -3.8 ± 0.6 | [1,5] hydrogen shift |
| O=C[C@H]1C=C[C@H](O)N1 | 33.5 ± 0.6 | -6.6 ± 0.6 |  |
| N[C@H]1[C@H](O)[C@@H]1C=C=O | 52.4 ± 0.6 | +18.9 ± 0.6 |  |
| NC1CC=COC1=O | 53.3 ± 0.6 | -22.5 ± 0.6 |  |
| C=O.N/C=C/C=C=O | 58.6 ± 0.6 | +26.1 ± 0.6 | loss of formaldehyde |
| N[C@H]1C(=O)[C@@H]1/C=C\O | 62.8 ± 0.6 | +25.7 ± 0.6 |  |
| N[C@H]1CO[C@@H]1C=C=O | 64.8 ± 0.6 | +17.9 ± 0.6 |  |

**C=C[C@H](C=O)[C@H]1CO1**

| product | barrier (kcal/mol) | reaction energy (kcal/mol) | kind |
|---|---|---|---|
| C=C/C(C=O)=C/CO | 53.3 ± 0.3 | -15.1 ± 0.3 |  |
| C=CC(C=O)CC=O | 59.1 ± 2.0 | -24.4 ± 0.3 |  |
| C=C/C(=C/O)C1CO1 | 66.1 ± 0.3 | -3.0 ± 0.3 | [1,3] hydrogen shift |